Calculated relative energies of isomers, kcal/mol (gas phase, no zero-point energy; best shapes found)

CCC1CC=C(N)C1=S < NC1=C(S)[C@@H]2CC[C@H]1C2 < CCC1=C([S-])C(=[NH2+])CC1 < CCC1=C(S)C(N)=CC1 < CCC1CCC(=N)C1=S < C/C=C/C/C=C(/N)C=S
0.0, 3.3 ± 0.6, 6.2 ± 0.6, 7.1 ± 0.6, 7.6 ± 0.6, 26.9 ± 0.6

---

CCC(O)C(=O)C#N < [O-][N+]#C[C@@H]1CC[C@@H]1O < CCC1O/C1=C/N=O < C[C@@H]1C(=C=NO)[C@H]1O < CCC(O)C#CN=O
0.0, 60.8 ± 0.6, 78.0 ± 0.6, 83.9 ± 0.6, 89.7 ± 0.6

---

COC1=NN=CC(F)S1 < COC1C=NN=C(F)S1 < COC1(F)N=NC=CS1 < CO/C(F)=N\N=C/C=S
0.0, 6.5 ± 0.6, 7.2 ± 0.6, 12.8 ± 0.7

---

OCC1=CCCC1 < C[C@@H]1C[C@H]1/C=C\O < C=CC/C=C/CO < C[C@@H]1C[C@H]1/C=C/O < C[C@@H]1C[C@@H]1/C=C/O < CC1CC=C1CO
0.0, 18.2 ± 0.3, 19.3 ± 0.3, 19.7 ± 0.3, 20.4 ± 0.3, 23.7 ± 0.3

---

COB1C=CSCN1 < C=CSB(N=C)OC < C=NB(CC=S)OC
0.0, 17.4 ± 0.6, 27.6 ± 0.6

---

CC1=CC(=O)CC1=N < C=C1C=C(C)C(=N)O1 < CC(=O)/C=C(/C)C#N < C=C(C#N)/C=C(/C)O < CC(O)=C=C(C)C#N < CN=C=C(C)C=C=O
0.0, 7.4 ± 0.6, 8.2 ± 0.6, 14.5 ± 0.6, 32.8 ± 0.6, 46.5 ± 0.6